Calculated reactions, lowest barriers found (gas phase, no zero-point energy; relative to separate molecules; products apart, ions in contact; closed-shell steps only; from a machine-learned potential)

reactant: CC#CC(=O)/C(=C/C)CC
product: C=C=C=C(O)/C(=C/C)CC
reaction energy: 18 ± 1 kcal/mol
barrier: 62 ± 1 kcal/mol

reactant: C=C(B(C)N)C(=N)Cl
product: C=C(C#N)B(C)N.Cl
reaction energy: 3 ± 1 kcal/mol
barrier: 31 ± 1 kcal/mol

reactant: C=C(B(C)N)C(=N)Cl
product: CB(N)C1=C(Cl)NC1
reaction energy: 18 ± 1 kcal/mol
barrier: 45 ± 1 kcal/mol

reactant: C=C(B(C)N)C(=N)Cl
product: CB1NC1(C)C(=N)Cl
reaction energy: 31 ± 1 kcal/mol
barrier: 79 ± 1 kcal/mol

reactant: C=C(B(C)N)C(=N)Cl
product: C=C1B(N)NC1(C)Cl
reaction energy: -7 ± 1 kcal/mol
barrier: 84 ± 1 kcal/mol

reactant: Nc1ccc([SiH2]Cl)cc1.c1ccoc1
product: Nc1ccc([Si@H](Cl)[C@H]2C=CCO2)cc1
reaction energy: -9 ± 1 kcal/mol
barrier: 34 ± 1 kcal/mol

reactant: Nc1ccc([SiH2]Cl)cc1.c1ccoc1
product: NC1=C[C@H]2[C@@H]3C=C[C@@H](O3)[C@@]2([SiH2]Cl)C=C1
reaction energy: 23 ± 1 kcal/mol
barrier: 41 ± 1 kcal/mol

reactant: Nc1ccc([SiH2]Cl)cc1.c1ccoc1
product: N[C@@]12C=C[C@@]([SiH2]Cl)(C=C1)[C@H]1OC=C[C@H]12
reaction energy: 22 ± 1 kcal/mol
barrier: 45 ± 1 kcal/mol

reactant: Nc1ccc([SiH2]Cl)cc1.c1ccoc1
product: N=C1C=CC([SiH2]Cl)=C[C@H]1[C@H]1C=COC1
reaction energy: 21 ± 1 kcal/mol
barrier: 51 ± 1 kcal/mol

reactant: Nc1ccc([SiH2]Cl)cc1.c1ccoc1
product: N[C@@H]1C=C[C@@]([SiH2]Cl)(c2ccco2)C=C1
reaction energy: 14 ± 1 kcal/mol
barrier: 63 ± 1 kcal/mol

reactant: CC[C@H](S)[C@H](O)C#N
product: CCC=S.N=C=CO
reaction energy: 57 ± 1 kcal/mol
barrier: 59 ± 1 kcal/mol

reactant: CC[C@H](S)[C@H](O)C#N
product: CC[C@@H]1SC(=N)[C@H]1O
reaction energy: 6 ± 1 kcal/mol
barrier: 61 ± 1 kcal/mol

reactant: CC[C@H](S)[C@H](O)C#N
product: CC[C@@H]1SN[C][C@H]1O
reaction energy: 42 ± 1 kcal/mol
barrier: 64 ± 1 kcal/mol

reactant: CC[C@H](S)[C@H](O)C#N
product: CCC(S)C=O.[C-]#[NH+]
reaction energy: 34 ± 1 kcal/mol
barrier: 86 ± 1 kcal/mol

reactant: CC[C@H](S)[C@H](O)C#N
product: CCCS.N#CC=O
reaction energy: 25 ± 1 kcal/mol
barrier: 98 ± 1 kcal/mol

reactant: CC[C@H](S)[C@H](O)C#N
product: CCC=S.N#CCO
reaction energy: 28 ± 1 kcal/mol
barrier: 105 ± 1 kcal/mol

reactant: C=C(N)/C=N/N.PO[C@]12C[C@H]1N2
product: C/C(N)=C/N=[NH2+].[PH-]O[C@]12C[C@H]1N2
reaction energy: 23 ± 2 kcal/mol
barrier: 26 ± 2 kcal/mol

reactant: C=C(N)/C=N/N.PO[C@]12C[C@H]1N2
product: C/C(N)=C\N(N)PO[C@]12C[C@H]1N2
reaction energy: -21 ± 1 kcal/mol
barrier: 33 ± 1 kcal/mol

reactant: C=C(N)/C=N/N.PO[C@]12C[C@H]1N2
product: N/N=C/[C@H](N)CPO[C@]12C[C@H]1N2
reaction energy: -20 ± 1 kcal/mol
barrier: 34 ± 1 kcal/mol

reactant: Cl[SiH2]Br.P
product: P[SiH](Cl)Br.[H][H]
reaction energy: -2 ± 1 kcal/mol
barrier: 56 ± 1 kcal/mol

reactant: Cl[SiH2]Br.P
product: Cl.P[SiH2]Br
reaction energy: 18 ± 1 kcal/mol
barrier: 62 ± 1 kcal/mol

reactant: Cl[SiH2]Br.P
product: PBr.[SiH3]Cl
reaction energy: 20 ± 1 kcal/mol
barrier: 64 ± 1 kcal/mol

reactant: CN=[N+]=[N-].[SiH3]Cl
product: CN(N=N)[SiH2]Cl
reaction energy: -36 ± 1 kcal/mol
barrier: 21 ± 1 kcal/mol

reactant: CN=[N+]=[N-].[SiH3]Cl
product: CN[SiH2]Cl.N#N
reaction energy: -94 ± 1 kcal/mol
barrier: 32 ± 1 kcal/mol

reactant: N.OB(O)[SiH2]Cl
product: N[SiH](Cl)B(O)O.[H][H]
reaction energy: -13 ± 1 kcal/mol
barrier: 44 ± 1 kcal/mol